Substituent effects on [R]CC(O)(O)OC(C)=O (loss of water), computed (electronic energies, gas phase; lowest routes found; ±0.5 kcal/mol)

R = vinyl: C=CCC(O)(O)OC(C)=O → C=CCC(=O)OC(C)=O.O

barrier, kcal/mol
CC(=O)OC(O)(O)CN(C)C → CC(=O)OC(=O)CN(C)C.O: 50
C=C(C)CC(O)(O)OC(C)=O → C=C(C)CC(=O)OC(C)=O.O: 46
C=CCC(O)(O)OC(C)=O → C=CCC(=O)OC(C)=O.O: 52
CC(=O)OC(O)(O)CF → CC(=O)OC(=O)CF.O: 46
CC(=O)OC(C)(O)O → CC(=O)OC(C)=O.O: 46